Calculated reactions, lowest barriers found (gas phase, no zero-point energy; products apart; closed-shell steps only; from a machine-learned potential)

reaction, barrier, reaction energy (kcal/mol)
C[C@H](C(C)(C)S)[C@@](C)(N)[SiH2]O>>C=C(C)[C@@H](C)[C@@](C)(N)[SiH2]O.S  57.2 ± 0.8  16.6 ± 0.8
C[C@H](C(C)(C)S)[C@@](C)(N)[SiH2]O>>CC(C)=S.CCC(C)(N)[SiH2]O  73.4 ± 0.8  14.0 ± 0.8
C[C@H](C(C)(C)S)[C@@](C)(N)[SiH2]O>>C.CC(=S)[C@@H](C)[C@@](C)(N)[SiH2]O  84.9 ± 2.2  10.1 ± 0.8
C[C@H](C(C)(C)S)[C@@](C)(N)[SiH2]O>>CC(=N)[SiH2]O.CCC(C)(C)S  96.4 ± 0.8  9.5 ± 0.8
N#C/C(O)=C\OC=S>>N#CC(=O)COC=S  53.0 ± 0.6  -7.5 ± 0.6
N#C/C(O)=C\OC=S>>N#CC(O)(C=O)C=S  55.4 ± 0.6  -3.1 ± 0.6
N#C/C(O)=C\OC=S>>O=CC(O)=C=NC=S  58.1 ± 0.7  21.1 ± 0.6
N#C/C(O)=C\OC=S>>[NH+]#C/C([O-])=C\OC=S  79.8 ± 0.6  45.3 ± 0.6
C[C@]1(/C(Br)=C\S)C[C@@H]1Cl>>C/C(CCCl)=C(/Br)C=S  40.8 ± 0.7  -9.0 ± 0.6
C[C@]1(/C(Br)=C\S)C[C@@H]1Cl>>CC(/C=C/Cl)=C(\Br)CS  52.1 ± 2.1  -7.5 ± 0.6
C[C@]1(/C(Br)=C\S)C[C@@H]1Cl>>C[C@]1([C@@H](Br)C=S)C[C@@H]1Cl  60.1 ± 0.6  0.7 ± 0.6
C[C@]1(/C(Br)=C\S)C[C@@H]1Cl>>Br.C[C@]1(C#CS)C[C@@H]1Cl  63.4 ± 0.6  33.3 ± 0.7
C[C@]1(/C(Br)=C\S)C[C@@H]1Cl>>C.S=C/C(Br)=C1/CC1Cl  74.5 ± 0.7  31.1 ± 0.6
C[C@]1(/C(Br)=C\S)C[C@@H]1Cl>>CC1(/C(Br)=C\S)C=C1.Cl  81.0 ± 0.6  43.0 ± 0.6
CC(CF)C(=N)O>>CC(CF)C(N)=O  34.4 ± 0.5  -12.2 ± 0.5
CC(CF)C(=N)O>>CC(C#N)CF.O  64.7 ± 0.5  9.5 ± 0.5
CC(CF)C(=N)O>>CCCF.N=C=O  85.1 ± 0.5  4.6 ± 0.5
CC(CF)C(=N)O>>CC(=C=N)CF.O  85.5 ± 0.5  34.8 ± 0.5
CC(CF)C(=N)O>>CCC(F)C(=N)O  88.6 ± 0.5  -1.7 ± 0.5
CC(CF)C(=N)O>>CC(F)CC(=N)O  92.0 ± 0.5  -3.3 ± 0.5